Calculated reactions, lowest barriers found (gas phase, no zero-point energy; products apart; closed-shell steps only)

C1S[C@H]2OC[C@H](O2)S1

| product | barrier (kcal/mol) | reaction energy (kcal/mol) |
|---|---|---|
| SCSC1OC=CO1 | 64.0 ± 0.6 | 17.5 ± 0.6 |
| O=COC1CSCS1 | 65.7 ± 0.6 | -19.0 ± 0.6 |
| S=COC1COCS1 | 76.5 ± 0.6 | 4.4 ± 0.6 |

CC1=C[C@H]1[C@@H](C)C(=O)S

| product | barrier (kcal/mol) | reaction energy (kcal/mol) |
|---|---|---|
| C[C@H]1C(=S)O[C@@]2(C)C[C@@H]12 | 36.1 ± 0.7 | -28.7 ± 0.6 |
| C[C@@H]1[C@H]2OC(=S)[C@H](C)[C@@H]12 | 41.2 ± 0.7 | -25.3 ± 0.6 |
| CCC1C=C1C.O=C=S | 73.8 ± 0.6 | -3.7 ± 0.6 |

C=C(N=O)C(C)(Br)N(C)O

| product | barrier (kcal/mol) | reaction energy (kcal/mol) |
|---|---|---|
| C/C(Br)=C(\C)N=O.C=NO | 42.8 ± 0.7 | 7.7 ± 0.7 |
| C=C([N-]O)C(C)(Br)[N+](=C)O | 51.9 ± 2.1 | 39.8 ± 2.1 |
| CN1OC[C@H](N=O)[C@@]1(C)Br | 60.0 ± 0.7 | -11.0 ± 0.7 |
| C=NC(C)(Br)C(=C)N=O.O | 61.5 ± 0.7 | -21.2 ± 0.7 |

CC(S)C(=O)C(=O)CO

| product | barrier (kcal/mol) | reaction energy (kcal/mol) |
|---|---|---|
| C[C@H]1S[C@](O)(CO)C1=O | 37.3 ± 0.7 | 0.9 ± 0.6 |
| CC=S.O=C=C(O)CO | 55.8 ± 0.6 | 48.6 ± 0.6 |
| C/C(S)=C1/OC1(O)CO | 57.5 ± 0.6 | 33.9 ± 0.6 |
| C=O.CC(S)C=O.[C-]#[O+] | 66.9 ± 0.7 | 26.0 ± 0.7 |
| C/C(S)=C(/O)C(=O)CO | 72.0 ± 0.6 | 0.2 ± 0.6 |
| CCS.O=C1COC1=O | 83.6 ± 0.7 | 19.8 ± 0.6 |

O=C=C=C=C(C=O)CO

| product | barrier (kcal/mol) | reaction energy (kcal/mol) |
|---|---|---|
| O=c1c#cc(CO)co1 | 24.8 ± 0.4 | 16.7 ± 0.4 |
| C=O.O=C=CC#CC=O | 50.2 ± 0.4 | 21.4 ± 0.4 |
| O=C=CC1=C(C=O)CO1 | 65.7 ± 0.4 | -9.3 ± 0.4 |
| C=O.O=C=C=C=CC=O | 72.6 ± 0.4 | 22.4 ± 0.4 |

CCC(C)(C)PC

| product | barrier (kcal/mol) | reaction energy (kcal/mol) |
|---|---|---|
| C=C(C)CC.CP | 67.7 ± 0.5 | 24.1 ± 0.5 |
| C.CC/C(C)=P/C | 86.7 ± 2.1 | 17.2 ± 0.5 |
| CCPC(C)(C)C | 114.0 ± 2.1 | 0.1 ± 0.5 |